Calculated barriers for different R in [R]C(=C)COC=C (loss of acetylene) (electronic energies, gas phase; products apart; closed-shell steps only; lowest routes found)

R = ethynyl: C#CC(=C)COC=C → C#C.C#CC(=C)CO

R,barrier / eV,reaction energy / eV
chloromethyl,3.53 ± 0.02,+1.46 ± 0.02
cyclopropyl,3.56 ± 0.02,+1.49 ± 0.02
dimethylamino,3.57 ± 0.03,+1.44 ± 0.03
hydroxymethyl,3.57 ± 0.01,+1.43 ± 0.01
isopropenyl,3.57 ± 0.02,+1.48 ± 0.02
difluoromethyl,3.59 ± 0.03,+1.44 ± 0.03
allyl,3.59 ± 0.02,+1.47 ± 0.02
propynyl,3.59 ± 0.02,+1.47 ± 0.02
methylsulfonyl,3.60 ± 0.03,+1.46 ± 0.03
ethynyl,3.61 ± 0.01,+1.47 ± 0.01
dimethylphosphino,3.64 ± 0.03,+1.49 ± 0.03
cyanomethyl,3.65 ± 0.03,+1.47 ± 0.03
acetyl,3.69 ± 0.02,+1.40 ± 0.02